Calculated reactions (electronic energies, gas phase; relative to separate molecules)

Reactions of C=C=C(F)P(C)C(C)(C)NC

| product | barrier (kcal/mol) | kind |
|---|---|---|
| C=C1[C-](F)P(C)C(C)(C)[NH+]1C | 29.7 ± 0.8 | ring closure (ring of 5) |
| CP1C(F)=CCCNC1(C)C | 47.5 ± 0.8 |  |
| C=PC(C)(C)NC.CC#CF | 52.2 ± 0.8 |  |
| C=C=C=P(C)(F)C(C)(C)NC | 62.9 ± 0.8 | [1,2] shift of a group |


Reactions of BrCC1C=N1.CBOC(O)O

| product | barrier (kcal/mol) | kind |
|---|---|---|
| CB(OC(O)O)N1CC1CBr | 17.7 ± 0.8 | addition |


Reactions of C/C=C1/CC(C)N1O

| product | barrier (kcal/mol) | kind |
|---|---|---|
| C[C@H]1CC([C@@H](C)O)=N1 | 48.1 ± 0.6 | [1,3] shift of a group |


Reactions of C=CCC(F)(C=N)NC

| product | barrier (kcal/mol) | kind |
|---|---|---|
| C=CC/C(C=N)=N/C.F | 38.4 ± 0.6 | loss of hydrogen fluoride |
| C=CC/C(F)=C/N.C=N | 51.9 ± 0.6 |  |
| CN[C@]1(F)C=CC[C@@H]1N | 56.7 ± 0.6 |  |
| C[C@H]1C[C@](F)(C=N)N1C | 70.0 ± 2.1 |  |


Reactions of CC1=CC(C)C1.O=C(Cl)C1=NOO1

| product | barrier (kcal/mol) | kind |
|---|---|---|
| C=C1C[C@H](C)[C@H]1[C@](O)(Cl)C1=NOO1 | 26.7 ± 0.9 | addition |
| C=C1C[C@H](C)[C@H]1O[C@H](Cl)C1=NOO1 | 41.2 ± 0.9 | addition |


Reactions of N[SiH](O)CC#CF

| product | barrier (kcal/mol) | kind |
|---|---|---|
| C=C=C(F)[SiH](N)O | 37.3 ± 0.5 | [1,3] shift of a group |
| N[Si]1(O)C/C1=C/F | 40.7 ± 0.6 |  |
| [NH3+][SiH]([O-])CC#CF | 41.6 ± 0.5 | [1,3] hydrogen shift |
| C=C=CF.N=[SiH]O | 52.4 ± 0.5 |  |
| N[Si]1(O)CC=C1F | 52.9 ± 0.5 |  |